Loss of propene, calculated (gas phase, no zero-point energy; products apart, ions in contact; closed-shell steps only; machine-learned potential)

barrier, reaction energy in kcal/mol
CCC(=C=C=N)C(C)C | C=CC.CCC#CC=N | 57 ± 1 | 21 ± 1
C[BH2-]O/C(CC(C)C)=[O+]\C | C=CC.C[BH2-]O/C(C)=[O+]\C | 89 ± 2 | 24 ± 1
CC(C)COC(F)F | C=CC.COC(F)F | 93 ± 2 | 29 ± 1
C#CC1(CCC)CN1 | C=C=C1CN1.C=CC | 64 ± 1 | 37 ± 1
CC(=O)OC(C)C | C=CC.CC(=O)O | 51 ± 1 | 19 ± 1
CCC[SiH](C)O | C=CC.C[SiH2]O | 82 ± 1 | 32 ± 1
CCCSOC(C)(C)CN | C=CC.CC(C)(CN)OS | 58 ± 1 | 26 ± 1
C=CCCCOC=O | C=CC.C=COC=O | 61 ± 1 | 27 ± 1
C=CCC(C)OC(C)=O | C=CC.C=COC(C)=O | 64 ± 1 | 27 ± 1
C=CCC(=[OH+])C(C)(C)C | C=CC.CC(C)(C)C#[O+] | 20 ± 1 | 16 ± 1
CC(C)CC=[OH+] | C=CC.C=C[OH2+] | 35 ± 1 | 32 ± 1